Calculated reaction energies (gas phase, electronic energies; products apart; closed-shell steps only; ±0.03 eV)

{
 "reactant": "COC(C)(C)C1(O)CO1",
 "reactions_ev": [
  {
   "product": "COC(C)(C)C(=O)CO",
   "reaction_energy": -0.83
  },
  {
   "product": "COC(C)(C)C(O)C=O",
   "reaction_energy": -0.74
  },
  {
   "product": "COC(=O)C(C)(C)OC",
   "reaction_energy": -1.18
  },
  {
   "product": "C=C(C)C1(O)CO1.CO",
   "reaction_energy": 0.83,
   "type": "loss of methanol"
  },
  {
   "product": "COC(C)C.O=C1CO1",
   "reaction_energy": 0.71
  }
 ]
}

{
 "reactant": "C=C(NC)C1(C)CN1C",
 "reactions_ev": [
  {
   "product": "C=NC/C(C)=C(\\C)NC",
   "reaction_energy": -0.33
  },
  {
   "product": "C=NC/C(C)=C(/C)NC",
   "reaction_energy": -0.37
  },
  {
   "product": "C/N=C\\C(C)=C(/C)NC",
   "reaction_energy": -0.5
  },
  {
   "product": "C/N=C(/C)C1(C)CN1C",
   "reaction_energy": 0.03,
   "type": "[1,3] hydrogen shift"
  },
  {
   "product": "C=NC(C)(C)C(=C)NC",
   "reaction_energy": -0.51
  }
 ]
}

{
 "reactant": "C=C[C@@H](C)[C@@H](S)C(C)(C)O",
 "reactions_ev": [
  {
   "product": "C[C@H]1[C@@H](S)C(C)(C)O[C@@H]1C",
   "reaction_energy": -0.57
  },
  {
   "product": "C[C@@H]1[C@H](C)OC(C)(C)[C@@H]1S",
   "reaction_energy": -0.51
  },
  {
   "product": "C[C@@H]1CCS[C@H]1C(C)(C)O",
   "reaction_energy": -0.94
  },
  {
   "product": "C[C@@H]1CCOC(C)(C)[C@@H]1S",
   "reaction_energy": -0.49
  },
  {
   "product": "C.C=C[C@@H](C)[C@@H](S)C(C)=O",
   "reaction_energy": 0.4,
   "type": "loss of methane"
  },
  {
   "product": "C=CC(C)CS.CC(C)=O",
   "reaction_energy": 0.44,
   "type": "loss of acetone"
  }
 ]
}

{
 "reactant": "CN([SiH3])C(C)(O)C=O",
 "reactions_ev": [
  {
   "product": "C/N=C(\\C)C=O.O[SiH3]",
   "reaction_energy": -0.06
  },
  {
   "product": "CN1[SiH2]OCC1(C)O",
   "reaction_energy": -1.74
  },
  {
   "product": "CC(=O)C=O.CN[SiH3]",
   "reaction_energy": 0.55
  }
 ]
}